Easiest reactions found, calculated (electronic energies, gas phase; relative to separate molecules; products apart, ions in contact; closed-shell steps only; machine-learned potential)

**CN/C(CN)=C(/OC)SF**
→ C/N=C(\CN)C(=S)OC.F: Ea = 14.1 ± 0.7 kcal/mol   ΔE = -11.5 ± 0.7 kcal/mol

**N=CN(C=S)CCl**
→ C#N.S/C=N/CCl: Ea = 42.5 ± 0.5 kcal/mol   ΔE = +23.6 ± 0.5 kcal/mol
→ N[C@@H]1[C@@H](Cl)N1C=S: Ea = 69.5 ± 2.1 kcal/mol   ΔE = +25.3 ± 0.5 kcal/mol
→ S=C/N=C/NCCl: Ea = 76.0 ± 0.5 kcal/mol   ΔE = +3.3 ± 0.5 kcal/mol
→ C#N.S=CNCCl: Ea = 78.2 ± 0.5 kcal/mol   ΔE = +12.8 ± 0.5 kcal/mol
→ S=CNCCl.[C-]#[NH+]: Ea = 79.0 ± 0.5 kcal/mol   ΔE = +28.1 ± 0.5 kcal/mol

**CC1=CCBC(N)=C1F**
→ CC1=C(F)C(=[NH2+])[BH2-]C=C1: Ea = 14.0 ± 0.6 kcal/mol   ΔE = +10.9 ± 0.6 kcal/mol
→ CC1=C(F)C(=[NH2+])[BH-]=CC1: Ea = 29.4 ± 0.7 kcal/mol   ΔE = +11.7 ± 0.6 kcal/mol
→ CC1=C(F)C(=[NH2+])[BH-]2CC21: Ea = 58.2 ± 0.6 kcal/mol   ΔE = +21.2 ± 0.7 kcal/mol
→ CC1=CCBC1=C=N.F: Ea = 76.9 ± 0.7 kcal/mol   ΔE = +21.7 ± 0.6 kcal/mol
→ CB1C=C(C)C(F)=C1N: Ea = 137.7 ± 2.1 kcal/mol   ΔE = +8.2 ± 0.6 kcal/mol

**CCC(=S)C(C)(N)C#CN**
→ CCC(=S)C(C)([NH3+])C#C[NH-]: Ea = 44.1 ± 0.7 kcal/mol   ΔE = +29.1 ± 0.7 kcal/mol
→ C[C@@]1(N)C(=S)CC[C@H]1[C]N: Ea = 59.5 ± 0.7 kcal/mol   ΔE = -4.8 ± 0.7 kcal/mol
→ CC(N)=C=CN.CC=C=S: Ea = 60.0 ± 0.7 kcal/mol   ΔE = +21.6 ± 0.7 kcal/mol
→ CC(=N)C#CN.CCC=S: Ea = 74.0 ± 2.1 kcal/mol   ΔE = +16.6 ± 0.7 kcal/mol
→ CCC(=S)C(C)(N)C=C=N: Ea = 75.1 ± 0.7 kcal/mol   ΔE = -12.3 ± 0.7 kcal/mol

**C/C(Cl)=C/CF.C/N=C(\O)F**
→ C[C@@H](Cl)[C@H](CF)N(C)C(=O)F: Ea = 37.1 ± 0.8 kcal/mol   ΔE = -38.8 ± 0.8 kcal/mol
→ C=N[C@@](O)(F)[C@H](CF)[C@H](C)Cl: Ea = 41.4 ± 0.8 kcal/mol   ΔE = -18.2 ± 0.8 kcal/mol

**CN/C=C(/PC)C(C)O**
→ C/C=C(/C=N/C)PC.O: Ea = 35.2 ± 0.6 kcal/mol   ΔE = +9.4 ± 0.6 kcal/mol
→ C/C=C(\C=N\C)PC.O: Ea = 40.1 ± 0.6 kcal/mol   ΔE = +10.8 ± 0.6 kcal/mol
→ C/N=C/[C@@H](PC)[C@H](C)O: Ea = 56.5 ± 0.6 kcal/mol   ΔE = -2.4 ± 0.6 kcal/mol
→ C/N=C/[C@@H](PC)[C@@H](C)O: Ea = 57.0 ± 0.6 kcal/mol   ΔE = +1.4 ± 0.6 kcal/mol
→ C.CN/C=C(\C=O)PC: Ea = 89.7 ± 0.6 kcal/mol   ΔE = +0.8 ± 0.6 kcal/mol

**C[C@@]1(O)C[C@@H](C=N)C[C@@H]1S**
→ C[C@H](C=N)C[C@@](C)(O)C=S: Ea = 70.3 ± 0.7 kcal/mol   ΔE = +16.5 ± 0.7 kcal/mol
→ C[C@@]1(O)C/C(=C/N)C[C@@H]1S: Ea = 70.6 ± 0.7 kcal/mol   ΔE = +0.2 ± 0.7 kcal/mol
→ C[C@]1(O)C=C[C@H](C=N)C1.S: Ea = 70.8 ± 0.7 kcal/mol   ΔE = +22.6 ± 0.7 kcal/mol
→ C[C@@H](O)C[C@@H](C=N)CC=S: Ea = 74.2 ± 0.7 kcal/mol   ΔE = +21.4 ± 0.7 kcal/mol
→ CC(=O)CC(C=N)CCS: Ea = 84.5 ± 0.7 kcal/mol   ΔE = +5.8 ± 0.7 kcal/mol
→ C.N=C[C@@H]1CC(=O)[C@@H](S)C1: Ea = 90.2 ± 0.7 kcal/mol   ΔE = +9.8 ± 0.7 kcal/mol

**C[C@@H](N)P(C)C[C@H](O)Br**
→ CC([NH3+])P(C)CC=O.[Br-]: Ea = 11.1 ± 0.7 kcal/mol   ΔE = -2.5 ± 0.7 kcal/mol
→ Br.CC(N)P(C)CC=O: Ea = 39.6 ± 0.6 kcal/mol   ΔE = +15.4 ± 0.7 kcal/mol
→ CC=P(C)(N)CC(O)Br: Ea = 76.5 ± 0.6 kcal/mol   ΔE = +17.8 ± 0.6 kcal/mol
→ CC(N)P(C)/C=C/Br.O: Ea = 76.7 ± 0.6 kcal/mol   ΔE = +19.8 ± 0.6 kcal/mol
→ CC(N)P(C)/C=C\Br.O: Ea = 77.4 ± 0.6 kcal/mol   ΔE = +20.1 ± 0.6 kcal/mol